Easiest reactions found, calculated (electronic energies, gas phase; relative to separate molecules; products apart, ions in contact)

reaction, barrier, reaction energy (kJ/mol)
CCC(C)(N=O)C(=O)N=S>>C/C=C(\C)C(=O)N=S.N=O  160 ± 9  91 ± 9
BCCC(C)S.C#CC/N=N/C>>BCCC(C)SC(=C)C/N=N/C  222 ± 4  -153 ± 4
BCCC(C)S.C#CC/N=N/C>>BCCC(C)[S+]1C[C-]1C/N=N/C  248 ± 9  67 ± 4
C=N[C@@H](C)[C@@](N)(O)Cl>>C=NC(C)C(=[NH2+])O.[Cl-]  43 ± 2  -7 ± 2
C=N[C@@H](C)[C@@](N)(O)Cl>>C=NC(C)C(N)=O.Cl  48 ± 2  -16 ± 2
C=N[C@@H](C)[C@@](N)(O)Cl>>C=NC(C)C(=O)Cl.N  158 ± 2  43 ± 2
C=N[C@@H](C)[C@@](N)(O)Cl>>C=NC(C)C(=N)Cl.O  265 ± 2  68 ± 2
C=C/C(O)=C1\CCC1=O>>C=CC(=O)C1=C(O)CC1  44 ± 2  18 ± 2
NSC1=C(Cl)CC1S>>C=C(Cl)/C(=C/S)SN  123 ± 2  -27 ± 2
NSC1=C(Cl)CC1S>>NS[C@@]12S[C@@H]1C[C@H]2Cl  227 ± 2  2 ± 2
NSC1=C(Cl)CC1S>>C/C(Cl)=C(\C=S)SN  295 ± 2  -23 ± 2
NSC1=C(Cl)CC1S>>NSC1=C(Cl)C=C1.S  312 ± 2  241 ± 2
C[C@@]1(CN)C(=O)[C@@H]1N>>C/C(CN)=C(/[O-])C=[NH2+]  17 ± 2  -33 ± 2
C[C@@]1(CN)C(=O)[C@@H]1N>>CC([C]N)(C=O)CN  212 ± 2  29 ± 2